[1,6] hydrogen shift, calculated (gas phase, no zero-point energy; closed-shell steps only; machine-learned potential)

(barrier, reaction energy; kcal/mol)
C=C(C)C(=O)C#CC(N)SC>>CSC(=[NH2+])C#CC([O-])=C(C)C  55.4 ± 0.8  30.5 ± 2.1
N/C=C(/F)SC=O>>N=C[C-](F)/[S+]=C\O  57.2 ± 2.1  47.6 ± 0.5
C/C=C(\O)C=C=N>>C=C/C(O)=C\[C]N  60.7 ± 0.5  26.7 ± 0.5
C=C(C=S)CCOCBr>>C/C(=C/[S-])CC/[O+]=C/Br  52.5 ± 2.1  45.9 ± 2.2
N=C=CN=C=CCl>>N#C[CH-][N+]#CCCl  32.4 ± 0.5  -12.6 ± 0.5